[1,3] hydrogen shift: 6 computed examples (gas phase, no zero-point energy; closed-shell steps only; from a machine-learned potential)

barrier, reaction energy in kcal/mol
- C=CSC/N=C/S → C=CSCNC=S: 28.1 ± 0.5, -11.4 ± 0.5
- N#Cc1ccc(COC(=O)OCC(N)=O)cc1 → N#Cc1ccc(COC(=O)OCC(=N)O)cc1: 48.5 ± 1.2, 12.0 ± 1.2
- C=C(O)OCCCCC → CCCCCOC(C)=O: 49.6 ± 0.4, -25.3 ± 0.4
- CS(=O)COC(=O)OCCCl → [CH2-][S+](O)COC(=O)OCCCl: 52.0 ± 0.8, 29.8 ± 0.8
- C=C(O)PCO → CC(=O)PCO: 57.0 ± 0.4, -12.8 ± 0.4
- CC/C=C(\C)C1=C(C)N1 → CC/C=C(\C)C1N=C1C: 81.4 ± 2.1, -27.0 ± 0.6